Calculated reactions, lowest barriers found (electronic energies, gas phase; reactants and products apart; closed-shell steps only; from a machine-learned potential)

C=C=C(C=C)[C@H]1CC[C@@H]1C

| product | barrier (kcal/mol) | reaction energy (kcal/mol) | kind |
|---|---|---|---|
| C=C=C(C=C)/C=C(\C)CC | 75.0 ± 2.0 | -5.0 ± 0.4 |  |
| C=C=C(C=C)C(=C)C(C)C | 82.4 ± 2.0 | -2.1 ± 0.4 |  |

* * *

C#CC(C)ON(C)C=N

| product | barrier (kcal/mol) | reaction energy (kcal/mol) | kind |
|---|---|---|---|
| C#CC(C)=O.C/N=C/N | 40.4 ± 0.7 | -29.9 ± 0.6 |  |
| C#CC(C)=O.C/N=C\N | 47.0 ± 0.7 | -28.3 ± 0.6 |  |
| C#CC=C.CN(O)C=N | 58.5 ± 2.1 | 14.6 ± 0.6 |  |
| C#CC(C)O.CN=C=N | 73.0 ± 2.1 | -19.4 ± 0.6 |  |

* * *

C=C(N)CCC(C)(C)O

| product | barrier (kcal/mol) | reaction energy (kcal/mol) | kind |
|---|---|---|---|
| CC1(C)CCC(C)(N)O1 | 42.1 ± 0.6 | -13.1 ± 0.6 |  |
| CC(=N)CCC(C)(C)O | 65.4 ± 0.6 | -2.6 ± 0.6 | [1,3] hydrogen shift |
| C=C(C)CCC(=C)N.O | 70.7 ± 0.6 | 16.9 ± 0.6 | loss of water |
| CC1(C)CCC(N)CO1 | 80.0 ± 0.6 | -4.7 ± 0.6 |  |
| C.C=C(N)CCC(C)=O | 87.5 ± 0.7 | 7.0 ± 0.6 | loss of methane |
| C=C(N)CC.CC(C)=O | 91.4 ± 0.7 | 11.6 ± 0.6 | loss of acetone |
| C=C=N.CCC(C)(C)O | 110.0 ± 0.6 | 30.8 ± 0.6 |  |

* * *

C=CC#CC(C)(NO)OC=O

| product | barrier (kcal/mol) | reaction energy (kcal/mol) | kind |
|---|---|---|---|
| C=CC#C/C(C)=[NH+]/[O-].O=CO | 19.9 ± 0.8 | 4.1 ± 0.8 | loss of formic acid |
| C=CC=C=C(C)NO.O=C=O | 42.8 ± 0.8 | -21.0 ± 0.8 | loss of carbon dioxide |
| C=CC#CC(C)(O)NOC=O | 59.9 ± 0.8 | -4.1 ± 0.8 |  |
| C=C/C=C1/ONC1(C)OC=O | 76.6 ± 0.8 | -10.6 ± 0.8 |  |
| C=C/C=C1/N(O)C1(C)OC=O | 89.5 ± 0.8 | 2.7 ± 0.8 |  |

* * *

CC1=CCCP1.NC(=S)CO

| product | barrier (kcal/mol) | reaction energy (kcal/mol) | kind |
|---|---|---|---|
| C[C@H]1PCC[C@@H]1SC(=N)CO | 30.6 ± 0.8 | -10.3 ± 0.8 | addition |
| C[C@]1([C@@](N)(S)CO)C=CCP1 | 38.8 ± 0.8 | -3.3 ± 0.8 | addition |
| CC1=CCCP1.N=C(S)CO | 49.4 ± 0.8 | 12.4 ± 0.8 | [1,3] hydrogen shift |
| C[C@H]1PCC[C@@H]1OCC(N)=S | 51.5 ± 0.8 | -14.4 ± 0.8 | addition |

* * *

C=C1C2=NC12Cl.C=CCOPO

| product | barrier (kcal/mol) | reaction energy (kcal/mol) | kind |
|---|---|---|---|
| C=C1C(Cl)=N[C@]12C[C@H]2COPO | 2.0 ± 0.8 | -74.1 ± 0.8 |  |

* * *

CN1CCC(CCO)N1

| product | barrier (kcal/mol) | reaction energy (kcal/mol) | kind |
|---|---|---|---|
| C=NCCC(N)CCO | 83.4 ± 0.6 | -6.8 ± 0.6 |  |
| C=O.CC1CCN(C)N1 | 97.6 ± 0.6 | 21.7 ± 0.6 | loss of formaldehyde |
| CCN(C)/N=C/CCO | 104.2 ± 0.6 | 8.0 ± 0.6 |  |
| CCN(C)/N=C\CCO | 108.7 ± 0.6 | 12.8 ± 0.6 |  |

* * *

C=CC(Br)N=C

| product | barrier (kcal/mol) | reaction energy (kcal/mol) | kind |
|---|---|---|---|
| BrC1C=NCC1 | 43.2 ± 0.4 | -21.4 ± 0.4 |  |
| C#N.C/C=C\Br | 49.7 ± 0.4 | 2.6 ± 0.4 | loss of hydrogen cyanide |
| C#C.C/N=C\Br | 69.5 ± 0.4 | 35.9 ± 0.4 | loss of acetylene |
| C#C.C/N=C/Br | 71.9 ± 0.4 | 39.2 ± 0.4 | loss of acetylene |
| BrC1=NCCC1 | 73.0 ± 0.4 | -22.9 ± 0.4 |  |
| C=N/C(Br)=C/C | 89.5 ± 0.4 | -0.1 ± 0.4 | [1,3] hydrogen shift |

* * *

C=CC1(F)CN1.F/C(Cl)=C/S

| product | barrier (kcal/mol) | reaction energy (kcal/mol) | kind |
|---|---|---|---|
| C[C@H]([C@](F)(Cl)C=S)[C@@]1(F)CN1 | 23.2 ± 0.8 | -27.7 ± 0.8 | addition |
| F[C@]1(CC[C@@](F)(Cl)C=S)CN1 | 23.4 ± 0.8 | -30.5 ± 0.8 | addition |
| C[C@H]([C@](F)(Cl)C=S)[C@]1(F)CN1 | 25.6 ± 0.8 | -28.6 ± 0.8 | addition |

* * *

CN=C(C)C.N=C=C=CC=O

| product | barrier (kcal/mol) | reaction energy (kcal/mol) | kind |
|---|---|---|---|
| C=NC(C)(C)C(C=O)C=C=N | 30.2 ± 0.8 | -31.0 ± 0.8 | addition |

* * *

B/C=C(\C)CCl.COCOC

| product | barrier (kcal/mol) | reaction energy (kcal/mol) | kind |
|---|---|---|---|
| COC[O+](C)[BH-]1CC1(C)CCl | 52.1 ± 0.8 | -7.8 ± 0.8 |  |
| B[C@H](COCOC)[C@H](C)CCl | 57.6 ± 0.8 | -18.9 ± 0.8 | addition |
| BCC(C)(CCl)COCOC | 76.1 ± 0.8 | -21.1 ± 0.8 | addition |

* * *

CC1=C(C)C(Br)CC1

| product | barrier (kcal/mol) | reaction energy (kcal/mol) | kind |
|---|---|---|---|
| Br.CC1=CCC=C1C | 32.7 ± 0.6 | 19.6 ± 0.6 | loss of hydrogen bromide |
| CC1=CCCC1(C)Br | 35.0 ± 0.6 | 0.7 ± 0.6 | [1,3] shift of a group |